Calculated relative energies of isomers, kcal/mol (electronic energies, gas phase; best shapes found)

| isomer | energy |
|---|---|
| C=NC(S)(OCC)C(=N)CO | 0.0 |
| CCO[C@@]1(S)NCN[C@]12CO2 | 5.8 ± 0.8 |
| C=N[C@](S)(OCC)[C@]1(N)CO1 | 11.7 ± 0.8 |

| isomer | energy |
|---|---|
| CC1=NC=NCO1 | 0.0 |
| CC1N=CN=CO1 | 2.4 ± 0.5 |
| C=C1NC=NCO1 | 9.3 ± 0.5 |
| C=N/C=N\C(C)=O | 9.7 ± 0.5 |
| C[C@]12N=CN[C@H]1O2 | 13.0 ± 0.5 |
| C[C@]12N[C@H]1N=CO2 | 17.0 ± 0.5 |

| isomer | energy |
|---|---|
| C[C@]12CCC[C@@H]1C[SiH2]C2 | 0.0 |
| C=C[C@]1(C)C[SiH2]C[C@H]1C | 12.6 ± 0.6 |
| C=CC[SiH2]C/C(C)=C/C | 25.7 ± 0.6 |

| isomer | energy |
|---|---|
| C=C1C(=S)NCC1C | 0.0 |
| C=C1C(S)=NCC1C | 10.3 ± 0.6 |
| CC1=C([S-])[NH+]=CC1C | 24.9 ± 0.6 |
| C=C(C=S)C(C)C=N | 27.7 ± 0.6 |
| C=NC(=S)C(=C)CC | 27.9 ± 0.6 |
| C=C1C(=S)[NH2+]C[C-]1C | 69.1 ± 2.1 |

| isomer | energy |
|---|---|
| CCC1OCOCC1=O | 0.0 |
| CC[C@H]1OCO[C@H]1C=O | 3.9 ± 0.4 |
| CC[C@H]1OCO[C@]12CO2 | 19.2 ± 0.4 |
| C/C=C/C1(OCO)CO1 | 27.6 ± 0.4 |
| [CH]OC(CC)C(=O)CO | 60.6 ± 0.5 |

| isomer | energy |
|---|---|
| C=NC(=C)OC(C)Cl | 0.0 |
| C[C@H](Cl)O[C@]1(C)C=N1 | 16.3 ± 0.6 |
| CC(Cl)OCC1=NC1 | 21.8 ± 0.6 |
| CC(Cl)OC12CN1C2 | 29.6 ± 0.6 |